Calculated reaction energies (gas phase, no zero-point energy; relative to separate molecules; machine-learned potential, ±0.8 kcal/mol)

C#CC(S)CC.C1CC2=C(O1)S2

| product | reaction energy (kcal/mol) | kind |
|---|---|---|
| CCC(S)=C=C[C@@]12CCO[C@@H]1S2 | -90.6 | addition |